Calculated relative energies of isomers, kJ/mol (gas phase, electronic energies; best shapes found; from a machine-learned potential)

OB(O)C[SiH2]c1ccc(F)cc1 < OB1C[SiH2][C@H]2C=CC(F)=C[C@@H]2O1 < OB1C[SiH2]C2=CC(O1)C(F)=CC2 < OB(O)C[SiH2]C1=CCC(F)=C=C1
0, 123 ± 4, 226 ± 4, 321 ± 4

CC/C=C1/SC1(O)CN < CCC(S)=C=C(O)CN < CCC#CC(O)(S)CN
0, 42 ± 3, 49 ± 3

CC1N[SiH2]C[SiH2]O1 < CC(=O)N[SiH2]C[SiH3] < C/C(O)=N\[SiH2]C[SiH3] < C=C(O)N[SiH2]C[SiH3]
0, 79 ± 2, 137 ± 2, 182 ± 2

Clc1ccc(C[SiH2]c2ccco2)cc1 < ClC1=CCC2=CC1c1ccoc1[SiH2]C2 < ClC1=C[C@H]2C3=C[C@@H]1[C@H]1C=CO[C@@]21[SiH2]C3 < ClC1=C[C@H]2C3=C[C@@H]1[C@]1(OC=C[C@@H]21)[SiH2]C3
0, 130 ± 4, 170 ± 4, 292 ± 4